Retro-[4+2] cycloaddition, calculated barrier and reaction energy (gas phase, electronic energies; products apart; closed-shell steps only; ±3 kJ/mol)

barrier, reaction energy in kJ/mol
CC1=NC(C)C=CS1 | C/C=C/C=S.CC#N | 156 | +87
O[C@H]1CN[C@@H]2COCN=C12 | C=NC1=CNCC1O.C=O | 205 | +136
C=C=C1N=NCN=C1C | C=C=C=NN=C.CC#N | 243 | +122
CC(C)C1=CCOCN1 | C=CC(=N)C(C)C.C=O | 167 | +106
N=C1C=COCN1 | C=N.N=C=CC=O | 226 | +168
CC1=NC(C)C=CS1 | C/C=C\C=S.CC#N | 179 | +95